Calculated start, saddle point and product (gas phase, electronic energies; ±0.5 kcal/mol)

CO/C=C(\C=O)OC(O)CO → CO/C=C(/O)C=O.O=CCO

Start (Å)
C 1.613 0.149 3.330
O 0.745 0.834 2.433
C 0.272 0.065 1.438
C -0.509 0.550 0.449
C -0.837 1.965 0.342
O -1.489 2.444 -0.572
O -1.031 -0.344 -0.441
C -0.685 -0.120 -1.810
O -1.737 0.439 -2.509
C -0.387 -1.461 -2.429
O 0.797 -1.956 -1.826
H 1.925 0.877 4.071
H 2.484 -0.234 2.801
H 1.087 -0.670 3.819
H 0.521 -0.990 1.450
H -0.441 2.601 1.145
H 0.209 0.513 -1.827
H -1.933 1.274 -2.061
H -0.262 -1.320 -3.503
H -1.241 -2.116 -2.246
H 0.991 -2.812 -2.205

Saddle point (Å), 48.4 kcal/mol above the start
C 1.625 0.095 3.061
O 0.779 0.888 2.236
C 0.183 0.201 1.243
C -0.717 0.777 0.424
C -1.149 2.170 0.530
O -1.924 2.667 -0.261
O -1.268 0.033 -0.587
C -0.471 -0.107 -2.120
O -1.475 0.438 -2.727
C -0.213 -1.570 -2.308
O 0.808 -1.965 -1.407
H 2.040 0.764 3.807
H 2.430 -0.345 2.474
H 1.053 -0.691 3.553
H 0.470 -0.835 1.096
H -0.732 2.736 1.374
H 0.432 0.480 -1.902
H -1.834 0.597 -1.486
H 0.094 -1.698 -3.350
H -1.146 -2.111 -2.145
H 1.109 -2.841 -1.655

Product (Å), 8.3 kcal/mol from the start
C 1.853 0.210 2.648
O 0.863 1.015 2.022
C 0.174 0.368 1.054
C -1.012 0.833 0.619
C -1.687 1.995 1.178
O -2.756 2.358 0.714
O -1.658 0.221 -0.413
C 0.081 -0.206 -2.715
O -0.440 0.272 -3.690
C -0.052 -1.666 -2.356
O 0.843 -1.934 -1.287
H 2.421 0.867 3.295
H 2.513 -0.234 1.902
H 1.388 -0.578 3.240
H 0.627 -0.511 0.608
H -1.208 2.509 2.017
H 0.697 0.393 -2.025
H -2.462 0.747 -0.546
H 0.181 -2.259 -3.242
H -1.090 -1.843 -2.069
H 0.820 -2.873 -1.104

Changing bonds at start, saddle and product (Å; atoms numbered as listed): O7–C8 1.43, 1.73, 2.92; O9–H18 0.97, 1.30, 3.77; O7–H18 2.46, 1.20, 0.97


C[C@@H](O)[C@@H](C)CS → C[C@H]1CS[C@H]1C.O (loss of water)

Start (Å)
C -0.998 -0.413 1.816
C 0.091 0.037 0.862
O 1.349 -0.522 1.244
C -0.163 -0.397 -0.578
C -1.376 0.315 -1.164
C 1.075 -0.206 -1.454
S 1.698 1.497 -1.564
H -1.105 -1.497 1.782
H -0.752 -0.123 2.839
H -1.955 0.044 1.571
H 0.162 1.131 0.880
H 1.469 -0.376 2.184
H -0.356 -1.475 -0.557
H -1.222 1.394 -1.167
H -1.543 -0.003 -2.192
H -2.282 0.098 -0.601
H 1.887 -0.839 -1.112
H 0.840 -0.484 -2.481
H 2.281 1.510 -0.361

Saddle point (Å), 67.2 kcal/mol above the start
C -0.966 -0.555 1.848
C -0.342 0.128 0.705
O 2.037 -0.146 1.267
C -0.386 -0.372 -0.639
C -1.499 0.370 -1.420
C 0.975 -0.091 -1.434
S 1.605 1.558 -1.257
H -0.929 -1.636 1.732
H -0.522 -0.256 2.794
H -2.025 -0.266 1.876
H 0.018 1.145 0.815
H 2.379 0.220 2.086
H -0.596 -1.445 -0.644
H -1.203 1.408 -1.554
H -1.603 -0.107 -2.394
H -2.459 0.324 -0.906
H 1.680 -0.824 -1.047
H 0.751 -0.325 -2.476
H 2.181 0.560 0.591

Product (Å), 5.5 kcal/mol from the start
C -1.401 0.689 1.441
C -0.206 0.137 0.702
O 3.205 -0.379 1.145
C -0.416 -0.701 -0.581
C -1.711 -0.400 -1.312
C 0.805 -0.121 -1.319
S 0.815 1.360 -0.233
H -1.998 -0.126 1.853
H -1.080 1.320 2.270
H -2.032 1.285 0.786
H 0.457 -0.392 1.387
H 4.033 -0.007 1.453
H -0.338 -1.773 -0.397
H -1.796 0.664 -1.532
H -1.741 -0.944 -2.255
H -2.578 -0.699 -0.723
H 1.713 -0.703 -1.177
H 0.659 0.105 -2.373
H 2.707 0.378 0.810

Changing bonds at start, saddle and product (Å; atoms numbered as listed): C2–O3 1.43, 2.46, 3.48; S7–H19 1.34, 2.18, 2.37; C2–S7 3.26, 3.11, 1.85; O3–H19 2.75, 0.99, 0.97